Easiest reactions found, calculated (gas phase, no zero-point energy; reactants and products apart; closed-shell steps only; from a machine-learned potential)

From OCCC1CN1c1ccc(Cl)cc1
* [CH2-]/[N+](=C/CCO)c1ccc(Cl)cc1, barrier 45.1 ± 0.9 kcal/mol; ΔE 29.3 ± 0.9 kcal/mol  (ring opening)
* C=CC1CN1c1ccc(Cl)cc1.O, barrier 73.3 ± 0.9 kcal/mol; ΔE 12.7 ± 0.9 kcal/mol  (loss of water)
* OC[C@@H]1[C@@H]2C=C(Cl)CC=C2N2C[C@H]12, barrier 105.2 ± 0.9 kcal/mol; ΔE 20.6 ± 0.9 kcal/mol

From C=NC(N)C=O.PC1=CCC=C1
* N[C@@H](C=O)NC[C@H]1CC=CC1=P, barrier 19.9 ± 0.8 kcal/mol; ΔE -23.3 ± 0.8 kcal/mol  (addition)
* C=N/C(=C/[O-])[NH2+]C1CCC=C1P, barrier 28.8 ± 0.8 kcal/mol; ΔE 0.4 ± 0.8 kcal/mol  (addition)
* C=N[C@@H](N)CO[C@H]1C=CC=C1P, barrier 45.5 ± 0.9 kcal/mol; ΔE -1.9 ± 0.8 kcal/mol  (addition)

From ClCN1CC1
* C=NCCCl, barrier 62.0 ± 0.4 kcal/mol; ΔE -12.6 ± 0.4 kcal/mol
* CC/N=C/Cl, barrier 69.0 ± 2.0 kcal/mol; ΔE -16.8 ± 0.3 kcal/mol